Calculated reactions, lowest barriers found (gas phase, no zero-point energy; products apart, ions in contact; closed-shell steps only; from a machine-learned potential)

C=C/C=N/CC(=N)CC

| product | barrier (eV) | reaction energy (eV) | kind |
|---|---|---|---|
| C=CC1NC/C(=C/C)N1 | 2.42 ± 0.03 | 0.02 ± 0.03 |  |
| C=C=CNCC(=N)CC | 3.13 ± 0.03 | 0.85 ± 0.03 | [1,3] hydrogen shift |
| C/C=C/N=C/C(=N)CC | 3.65 ± 0.03 | -0.21 ± 0.03 | [1,5] hydrogen shift |
| C=C/C=N/C=C(/N)CC | 3.86 ± 0.03 | -0.13 ± 0.03 | [1,3] hydrogen shift |

* * *

CCC(N)/C(F)=N/C

| product | barrier (eV) | reaction energy (eV) | kind |
|---|---|---|---|
| CC[C@@H]1N[C@@]1(F)NC | 2.81 ± 0.02 | 0.79 ± 0.02 |  |
| C/C=C/C(F)=N/C.N | 3.16 ± 0.02 | 0.55 ± 0.02 | loss of ammonia |
| CCC(N)C#N.CF | 4.08 ± 0.02 | 0.53 ± 0.02 | loss of fluoromethane |

* * *

CNOC1=C(ON)OC1

| product | barrier (eV) | reaction energy (eV) | kind |
|---|---|---|---|
| CNOC1(N)COC1=O | 0.61 ± 0.09 | -3.66 ± 0.03 | [1,3] shift of a group |
| C=C(ONC)C(=O)ON | 0.95 ± 0.03 | -2.13 ± 0.03 | ring opening |

* * *

C=N/C(CC)=N\C(=C)F

| product | barrier (eV) | reaction energy (eV) | kind |
|---|---|---|---|
| CCC1=NCCC(F)=N1 | 0.73 ± 0.03 | -1.34 ± 0.03 | ring closure (ring of 6) |
| CCC1(/N=C(\C)F)C=N1 | 2.79 ± 0.03 | 0.47 ± 0.03 |  |

* * *

CN(O)C1(O)OCSC1=C=O

| product | barrier (eV) | reaction energy (eV) | kind |
|---|---|---|---|
| CN(O)C(=O)C(=C=O)SCO | 1.17 ± 0.03 | -0.63 ± 0.03 |  |
| C/[N+](O)=C(/O)OCSC#C[O-] | 1.51 ± 0.03 | 1.31 ± 0.03 | ring opening |
| CN(O)C(=O)OCSC=C=O | 1.58 ± 0.04 | -0.56 ± 0.04 |  |
| CNO.O=C=C1SCOC1=O | 1.62 ± 0.03 | 0.22 ± 0.03 |  |
| CN1OC(=O)[C@@H]2SCO[C@]21O | 2.38 ± 0.03 | -0.57 ± 0.03 |  |
| C=NO.O=CC1=C(O)OCS1 | 2.50 ± 0.09 | 0.05 ± 0.03 |  |

* * *

C[C@@H]1[C@@H](N)[C@]1(Br)C=O

| product | barrier (eV) | reaction energy (eV) | kind |
|---|---|---|---|
| C[C@H]1C(Br)=CO[C@@H]1N | 1.16 ± 0.02 | -0.52 ± 0.02 | [1,3] shift of a group |
| C/C=C(/C=[NH2+])C=O.[Br-] | 1.21 ± 0.02 | -0.21 ± 0.02 | loss of bromide |
| C=CC(N)/C(Br)=C\O | 1.59 ± 0.02 | 0.35 ± 0.02 |  |
| Br.CC1=C(C=O)C1N | 3.27 ± 0.02 | 1.72 ± 0.02 | loss of hydrogen bromide |

* * *

C=C(C)[C@@H]1O[C@H]1F

| product | barrier (eV) | reaction energy (eV) | kind |
|---|---|---|---|
| CC(C)=CC(=O)F | 2.18 ± 0.02 | -1.71 ± 0.02 |  |
| C=C(C)C(F)C=O | 2.18 ± 0.02 | -0.62 ± 0.02 |  |
| C=C(C)CC(=O)F | 2.27 ± 0.09 | -1.54 ± 0.02 |  |
| CC1=CC(F)OC1 | 2.36 ± 0.09 | -1.06 ± 0.02 | [1,3] shift of a group |

* * *

C/C=C(Cl)/C(C)=C/O

| product | barrier (eV) | reaction energy (eV) | kind |
|---|---|---|---|
| CC1=C(Cl)[C@@H](C)[C@@H]1O | 1.53 ± 0.02 | 0.32 ± 0.02 | ring closure (ring of 4) |
| CC=C=C(C)C(O)Cl | 2.16 ± 0.02 | 0.61 ± 0.02 | [1,3] shift of a group |
| C=C(C=O)/C(Cl)=C/C.[H][H] | 2.87 ± 0.02 | 1.24 ± 0.02 | loss of hydrogen |
| C=C/C(Cl)=C(/C)CO | 3.15 ± 0.03 | 0.30 ± 0.02 | [1,5] hydrogen shift |
| CC/C(Cl)=C(/C)C=O | 3.36 ± 0.09 | -0.30 ± 0.02 | [1,5] hydrogen shift |

* * *

CC(C)C(C)(C)PCO

| product | barrier (eV) | reaction energy (eV) | kind |
|---|---|---|---|
| C=PC(C)(C)C(C)C.O | 2.38 ± 0.03 | 0.37 ± 0.03 | loss of water |
| C=O.CC(C)C(C)(C)P | 3.46 ± 0.03 | 0.80 ± 0.03 | loss of formaldehyde |
| C.C/C(=P\CO)C(C)C | 3.76 ± 0.09 | 0.72 ± 0.03 | loss of methane |
| C.C/C(=P/CO)C(C)C | 3.96 ± 0.03 | 0.86 ± 0.03 | loss of methane |

* * *

COC1(Cl)CC12CCC2

| product | barrier (eV) | reaction energy (eV) | kind |
|---|---|---|---|
| C=C(OC)C1(Cl)CCC1 | 2.03 ± 0.03 | -0.53 ± 0.03 |  |
| COC1=CC12CCC2.Cl | 2.45 ± 0.03 | 1.80 ± 0.03 | loss of hydrogen chloride |
| C.O=C(Cl)CC1=CCC1 | 2.89 ± 0.09 | -0.64 ± 0.03 | loss of methane |
| COC(C)(Cl)C1=CCC1 | 3.34 ± 0.09 | -0.43 ± 0.03 |  |
| CO.ClC1=CC12CCC2 | 3.68 ± 0.03 | 1.92 ± 0.03 | loss of methanol |
| COC1=C(CCCCl)C1 | 3.75 ± 0.03 | 0.81 ± 0.03 |  |
| CCCC1=CC1(Cl)OC | 4.54 ± 0.03 | 0.47 ± 0.03 |  |

* * *

COC1CN=CN1O

| product | barrier (eV) | reaction energy (eV) | kind |
|---|---|---|---|
| COC1CN=C[NH+]1[O-] | 2.33 ± 0.03 | 1.07 ± 0.02 | [1,2] hydrogen shift |
| COC1C=NC=N1.O | 2.39 ± 0.09 | -0.92 ± 0.02 | loss of water |
| CO[C@@H]1CN[C@@H]2ON21 | 3.20 ± 0.02 | 0.44 ± 0.02 |  |

* * *

CCC(CNN)C(=N)SC

| product | barrier (eV) | reaction energy (eV) | kind |
|---|---|---|---|
| CCC(C=N)C(=N)SC.N | 3.07 ± 0.03 | -0.51 ± 0.03 | loss of ammonia |
| CCCCNN.CSC#N | 4.38 ± 0.03 | 0.65 ± 0.03 |  |
| C=S.CCC(C=N)CNN | 4.95 ± 0.03 | 1.45 ± 0.03 |  |